Computed barriers and reaction energies (gas phase, no zero-point energy; reactants and products apart; closed-shell steps only; machine-learned potential)

C[C@:1]1(NS)[CH2:2][C@@H:3]1[Br:4] → C[C:1](NS)([CH:3]=[CH2:2])[Br:4] (rearrangement): broken C1–C2, C3–Br4; formed C1–Br4; ΔE -11.6 ± 0.5 kcal/mol; barrier 30.0 ± 0.5 kcal/mol

* * *

O=S(c1cc(C(F)(F)F)n[nH]1)([CH3:1])=[O:2] → O=S(c1cc(C(F)(F)F)n[nH]1)(=[CH2:1])[OH:2] ([1,3] hydrogen shift): broken C1–H3; formed O2–H3; ΔE 47.1 ± 0.9 kcal/mol; barrier 64.5 ± 0.9 kcal/mol

CS(=O)(=O)[c:1]1cc(C(F)(F)F)n[nH:2]1 → CS(=O)(=O)[CH:1]1C=C(C(F)(F)F)N=[N:2]1 ([1,5] hydrogen shift): broken N2–H3; formed C1–H3; ΔE 28.8 ± 0.9 kcal/mol; barrier 72.8 ± 0.9 kcal/mol

O=S(=O)([c:2]1[nH]nc(C(F)(F)F)[cH:1]1)[CH3:3] → O=S1(=O)[C:2]2(NN=C(C(F)(F)F)[CH2:1]2)[CH2:3]1 (rearrangement): broken C3–H4; formed C1–H4, C2–C3; ΔE 44.0 ± 0.9 kcal/mol; barrier 87.2 ± 0.9 kcal/mol

* * *

c1cc[cH:4][c:3](O[c:2]2cc[nH:1]n2)c1 → C1=C[C@:3]2(O[C@@:2]23C=C[N:1]=N3)[CH2:4]C=C1 (rearrangement): broken N1–H5; formed C2–C3, C4–H5; ΔE 61.7 ± 0.8 kcal/mol; barrier 93.0 ± 0.8 kcal/mol

* * *

COCC(=[CH2:3])[OH:4].C[SiH2][C:2](S)=[CH2:1] → COCC([CH2:3][CH2:1][CH:2](S)[SiH2]C)=[O:4] (addition): broken O4–H5; formed C1–C3, C2–H5; ΔE -29.2 ± 0.8 kcal/mol; barrier 26.3 ± 0.8 kcal/mol

COC[C:4](O)=[CH2:3].C[SiH2]C(=[CH2:1])[SH:2] → COC[C:4](O)([CH2:1]C([SiH2]C)=[S:2])[CH3:3] (addition): broken S2–H5; formed C1–C4, H5–C3; ΔE -23.0 ± 0.8 kcal/mol; barrier 31.8 ± 0.8 kcal/mol

C=C(S)[SiH2:1]C.COC[C:3](O)=[CH2:2] → C=C(S)[Si@H:1](C)[C@@:3](O)(COC)[CH3:2] (addition): broken Si1–H4; formed Si1–C3, H4–C2; ΔE -27.3 ± 0.8 kcal/mol; barrier 62.3 ± 0.8 kcal/mol

* * *

C[CH2:1]/N=C(/Cl)N=[O:2] → C/[CH:1]=N\C(Cl)=N/[OH:2] ([1,5] hydrogen shift): broken C1–H3; formed O2–H3; ΔE -18.9 ± 0.5 kcal/mol; barrier 24.8 ± 0.5 kcal/mol

* * *

Fc1cc(CCl)[n:2][nH:1]1 → Fc1cc(CCl)[nH:2][n:1]1 ([1,5] hydrogen shift): broken N1–H3; formed N2–H3; ΔE -2.5 ± 0.6 kcal/mol; barrier 48.4 ± 0.6 kcal/mol

F[c:1]1cc(CCl)n[nH:2]1 → F[CH:1]1C=C(CCl)N=[N:2]1 ([1,5] hydrogen shift): broken N2–H3; formed C1–H3; ΔE 28.8 ± 0.6 kcal/mol; barrier 57.8 ± 0.6 kcal/mol

Fc1cc([CH2:2]Cl)[n:1][nH]1 → FC1=C/C(=[CH:2]\Cl)[NH:1]N1 ([1,3] hydrogen shift): broken C2–H3; formed N1–H3; ΔE 30.2 ± 0.6 kcal/mol; barrier 79.6 ± 0.6 kcal/mol

* * *

F[C@@:2]1([CH3:1])CO[C@@H:3]1C=[S:4] → F[C:2](CO/[CH:3]=C/[SH:4])=[CH2:1] (rearrangement): broken C1–H5, C2–C3; formed S4–H5; ΔE 4.3 ± 0.6 kcal/mol; barrier 41.6 ± 0.6 kcal/mol

C[C@]1(F)CO[C@@H:1]1C=[S:2] → CC1(F)CO/[C:1]1=C/[SH:2] ([1,3] hydrogen shift): broken C1–H3; formed S2–H3; ΔE -2.4 ± 0.6 kcal/mol; barrier 55.4 ± 0.6 kcal/mol

C[C@:1]1([F:2])CO[C@@H:3]1C=S → C[C:1]1=[C:3](C=S)OC1.[FH:2] (loss of hydrogen fluoride): broken C1–F2, C3–H4; formed F2–H4; ΔE 13.0 ± 0.6 kcal/mol; barrier 64.1 ± 0.6 kcal/mol

C[C@]1(F)C[O:1][C@@H:2]1[CH:3]=S → CC(F)(C[OH:1])[CH:2]=[C:3]=S (rearrangement): broken O1–C2, C3–H4; formed O1–H4; ΔE -10.8 ± 0.6 kcal/mol; barrier 68.3 ± 0.6 kcal/mol

* * *

Fc1cc(OC(F)(F)F)[nH:1][n:2]1 → Fc1cc(OC(F)(F)F)[n:1][nH:2]1 ([1,5] hydrogen shift): broken N1–H3; formed N2–H3; ΔE 0.8 ± 0.8 kcal/mol; barrier 49.1 ± 0.8 kcal/mol

Fc1c[c:1](OC(F)(F)F)[nH:2]n1 → FC1=C[CH:1](OC(F)(F)F)[N:2]=N1 ([1,5] hydrogen shift): broken N2–H3; formed C1–H3; ΔE 29.2 ± 0.8 kcal/mol; barrier 56.5 ± 0.8 kcal/mol

Fc1c[c:1]([O:2][C:3](F)(F)[F:4])[nH]n1 → F[C:3](F)=[O:2].Fc1c[c:1]([F:4])[nH]n1 (fragmentation): broken C1–O2, C3–F4; formed C1–F4; ΔE 10.6 ± 0.8 kcal/mol; barrier 82.1 ± 0.8 kcal/mol

Fc1c[c:1]([O:3][C:4](F)(F)F)[nH:2]n1 → F/C(=C/[C:1](=[O:3])[C:4](F)(F)F)N=[NH:2] (rearrangement): broken C1–N2, O3–C4; formed C1–C4; ΔE 39.6 ± 0.8 kcal/mol; barrier 89.4 ± 0.9 kcal/mol

* * *

C[SiH2]/[CH:2]=C(\C)C#CC(F)=[CH2:1] → C[SiH2][CH:2]1C(C)=C=C=C(F)[CH2:1]1 (ring closure (ring of 6)): formed C1–C2; ΔE 32.5 ± 0.7 kcal/mol; barrier 60.0 ± 0.7 kcal/mol

C=C(F)C#C/[C:1](C)=[CH:2]/[SiH2:3]C → C=C(F)C#C[C@:1]1(C)[CH2:2][Si@@H:3]1C (rearrangement): broken Si3–H4; formed C1–Si3, C2–H4; ΔE 9.2 ± 0.7 kcal/mol; barrier 75.2 ± 0.7 kcal/mol

C=[C:1](C#C/C(C)=[CH:3]/[SiH2:4]C)[F:2] → C=[C:1]=C=C=C(C)[CH2:3][SiH:4](C)[F:2] (rearrangement): broken C1–F2, Si4–H5; formed F2–Si4, C3–H5; ΔE -37.6 ± 0.7 kcal/mol; barrier 80.7 ± 0.7 kcal/mol

* * *

CC(=O)O[C:2](C)([CH2:1]C)[Cl:3] → CC(=O)O/[C:2](C)=[CH:1]/C.[ClH:3] (loss of hydrogen chloride): broken C1–H4, C2–Cl3; formed Cl3–H4; ΔE 18.6 ± 0.6 kcal/mol; barrier 42.5 ± 0.6 kcal/mol

CC([O:3][C:2](C)(Cl)[CH2:1]C)=[O:4] → C/[CH:1]=[C:2](/C)Cl.CC(=[O:3])[OH:4] (loss of acetic acid): broken C1–H5, C2–O3; formed O4–H5; ΔE 12.9 ± 0.6 kcal/mol; barrier 50.2 ± 0.6 kcal/mol

CC(=O)O[C:2](C)([CH2:1]C)[Cl:3] → CC(=O)O/[C:2](C)=[CH:1]\C.[ClH:3] (loss of hydrogen chloride): broken C1–H4, C2–Cl3; formed Cl3–H4; ΔE 17.5 ± 0.6 kcal/mol; barrier 52.1 ± 0.6 kcal/mol

CC[C:1](OC(C)=O)([CH3:2])[Cl:3] → CC[C:1](OC(C)=O)=[CH2:2].[ClH:3] (loss of hydrogen chloride): broken C1–Cl3, C2–H4; formed Cl3–H4; ΔE 19.9 ± 0.6 kcal/mol; barrier 53.8 ± 0.6 kcal/mol

CC[C:1](Cl)([CH3:2])[O:3]C(C)=O → CC(=O)[OH:3].CC[C:1](Cl)=[CH2:2] (loss of acetic acid): broken C1–O3, C2–H4; formed O3–H4; ΔE 15.5 ± 0.6 kcal/mol; barrier 64.8 ± 0.7 kcal/mol

CCC(C)(Cl)OC([CH3:1])=[O:2] → CCC(C)(Cl)OC(=[CH2:1])[OH:2] ([1,3] hydrogen shift): broken C1–H3; formed O2–H3; ΔE 24.5 ± 0.6 kcal/mol; barrier 74.7 ± 0.6 kcal/mol

* * *

Cl/C(N=[S:4])=N/[OH:3].O=C1O[NH:1][CH2:2]S1 → Cl/C(=N/[OH2+:3])[N-][SH:4].O=c1o[n:1][cH:2]s1 (exchange): broken N1–H5, C2–H6; formed H5–O3, H6–S4; ΔE 13.1 ± 2.2 kcal/mol; barrier 26.6 ± 2.2 kcal/mol

C1NO[C:2](=[O:1])S1.O/[N:3]=C(/Cl)N=[S:4] → O[N:3]1C(Cl)=N[S:4][O:1][C:2]12ONCS2 ([4+2] cycloaddition): formed O1–S4, C2–N3; ΔE -12.8 ± 2.2 kcal/mol; barrier 30.2 ± 2.2 kcal/mol

C1NO[C:2](=[O:1])S1.S=N/[C:4](Cl)=N\[OH:3] → S=N[C@:4](Cl)(N=[O:3])[C@@:2]1([OH:1])ONCS1 (addition): broken O3–H5; formed O1–H5, C2–C4; ΔE 18.4 ± 2.2 kcal/mol; barrier 42.9 ± 2.2 kcal/mol

* * *

C[C@H]1C[NH:1][O:2][CH2:3][C@H]1C → CC1C[NH+:1]([O-:2])[CH2:3]C1C ([1,2] shift of a group): broken O2–C3; formed N1–C3; ΔE 15.8 ± 0.6 kcal/mol; barrier 61.2 ± 2.1 kcal/mol